Calculated reactions, lowest barriers found (gas phase, no zero-point energy; reactants and products apart; closed-shell steps only)

C=P.CN(C)C1CN1

| product | barrier (kJ/mol) | reaction energy (kJ/mol) |
|---|---|---|
| CCPN(C)C1CN1 | 254 ± 2 | -146 ± 2 |

C=C(C(C)=O)P(N)NNC

| product | barrier (kJ/mol) | reaction energy (kJ/mol) |
|---|---|---|
| C=C([P-][NH3+])C(C)=O.CN=N | 218 ± 3 | 231 ± 3 |
| CNNP(=N)=C(C)C(C)=O | 314 ± 3 | 66 ± 3 |

CC(N)CC(Cl)=C=C=O

| product | barrier (kJ/mol) | reaction energy (kJ/mol) |
|---|---|---|
| C=C(Cl)C=C=O.CC=N | 146 ± 3 | 29 ± 3 |
| C=C(Cl)C=C=O.C=CN | 164 ± 3 | 42 ± 3 |
| CC1CC(Cl)=CC(=O)N1 | 214 ± 3 | -212 ± 3 |
| C=C(C)N.O=CC#CCl | 234 ± 3 | 139 ± 3 |
| C=CCC(Cl)=C=C=O.N | 314 ± 3 | 73 ± 3 |
| CC(N)/C=C(/Cl)C#CO | 333 ± 3 | 82 ± 3 |
| C.N=CCC(Cl)=C=C=O | 363 ± 9 | 76 ± 3 |